Calculated barriers (gas phase, electronic energies; closed-shell steps only; machine-learned potential)

# CC1=C(CCl)CC1

| product | barrier (kJ/mol) |
|---|---|
| C=C(C)C(=C)CCl | 156 ± 2 |
| C=C1CCC1=C.Cl | 188 ± 2 |
| C=C1CC=C1C.Cl | 215 ± 2 |
| CCC(C)=C=CCl | 338 ± 9 |

* * *

# C=CCN(C)C(=O)CCF

| product | barrier (kJ/mol) |
|---|---|
| C=CCO/C(CCF)=N/C | 236 ± 3 |
| C=CCN(C)/C(O)=C/CF | 249 ± 3 |
| C=CCN(C)C(=O)C=C.F | 254 ± 3 |
| CC1CN(C)/C(=C/CF)O1 | 256 ± 3 |

* * *

# O/C=C1\CC2=NCC1C2

| product | barrier (kJ/mol) |
|---|---|
| [O-]/C=C1\CC2=[NH+]CC1C2 | 136 ± 3 |
| O=C[C@H]1CC2=NC[C@H]1C2 | 273 ± 3 |